Computed activation energies (gas phase, electronic energies; relative to separate molecules; from a machine-learned potential, ±0.5 kcal/mol)

reactant: C#CC/[CH:1]=[CH:2]/C=O.c1c[cH:4]o[cH:3]1
product: C#CC[C@@H:1]1[C@@H:2](C=O)[C@H:4]2C=C[C@@H:3]1O2
bonds: formed C1-C3, C2-C4
barrier: 18 kcal/mol

reactant: C#CC/[CH:1]=C/C=[O:2].c1c[cH:3][cH:4]o1
product: C#CC[C@H:1]1C=C[O:2][C@@H:3]2C=CO[C@H:4]12
bonds: formed C1-C4, O2-C3
barrier: 29 kcal/mol

reactant: C#CC/C=C/[CH:1]=O.c1c[cH:3]o[cH:2]1
product: C#CC/C=C/[C:1](=O)[CH:2]1C=C[CH2:3]O1
bonds: broken C1-H4; formed C1-C2, H4-C3
barrier: 51 kcal/mol

reactant: C#CC/[CH:1]=C/[CH:2]=O.c1c[cH:3][cH:4]o1
product: C#CC[C@H:1](C=[C:2]=O)[C@H:3]1C=CO[CH2:4]1
bonds: broken C2-H5; formed C1-C3, H5-C4
barrier: 52 kcal/mol

reactant: C#CC/C=[CH:1]/C=[O:2].c1c[cH:3][cH:4]o1
product: C#CCC=[C:1]=C[O:2][CH:4]1OC=C[CH2:3]1
bonds: broken C1-H5; formed O2-C4, H5-C3
barrier: 62 kcal/mol

reactant: C#CC/C=C/[CH:1]=[O:2].c1o[cH:4]c[cH:3]1
product: C#CC/C=C/[C@H:1]([OH:2])[C@H:4]1C=[C:3]=CO1
bonds: broken C3-H5; formed C1-C4, O2-H5
barrier: 83 kcal/mol

* * *

reactant: NC[CH2:1]C#[CH:2].[CH:3]#[N:4]
product: NC[CH:1]=C=[CH:2][CH:3]=[NH:4]
bonds: broken C1-H5; formed C2-C3, H5-N4
barrier: 34 kcal/mol

reactant: NC[CH2:1]C#[CH:2].[CH:3]#[N:4]
product: NC[CH:1]=C=[CH:2][N:4]=[CH2:3]
bonds: broken C1-H5; formed C2-N4, H5-C3
barrier: 44 kcal/mol

reactant: C#CCC[NH2:1].[CH:2]#[N:3]
product: C#CCC[NH:1][CH:2]=[NH:3]
bonds: broken N1-H4; formed N1-C2, H4-N3
barrier: 50 kcal/mol

* * *

reactant: C=NC1CC=[N+]1[BH-:3]1O[CH:2]1C(Cl)=[O:1]
product: C=NC1CC=[N+]1[BH-:3]1O[CH:2]=C(Cl)[O:1]1
bonds: broken C2-B3; formed O1-B3
barrier: 26 kcal/mol

reactant: C=NC1C[CH:1]=[N+]1[BH-:3]1O[CH:2]1C(=O)Cl
product: C=N[C@H]1C[C@@H:1]2N1[BH:3]O[C@@H:2]2C(=O)Cl
bonds: broken C2-B3; formed C1-C2
barrier: 28 kcal/mol

reactant: C=N[CH:1]1[N+]([BH-]2OC2C(=O)Cl)=C[CH2:2]1
product: C=N/[CH:1]=[N+](/C=[CH2:2])[BH-]1OC1C(=O)Cl
bonds: broken C1-C2
barrier: 34 kcal/mol

reactant: C=NC1C[CH:1]=[N+]1[BH-:2]1OC1C(=O)Cl
product: C=N[C@H]1C[CH2:1]N1[B:2]1O[C@@H]1C(=O)Cl
bonds: broken B2-H3; formed C1-H3
barrier: 47 kcal/mol